Calculated reactions, lowest barriers found (electronic energies, gas phase; products apart; closed-shell steps only)

Start: O=CC1(Br)NN1
* N=C(C=O)NBr, energy change -21.9 ± 0.4 kcal/mol; activation energy 43.5 ± 2.0 kcal/mol
* N=C(Br)NC=O, energy change -52.6 ± 0.4 kcal/mol; activation energy 45.5 ± 2.1 kcal/mol
* Br.O=CC1=NN1, energy change 32.1 ± 0.5 kcal/mol; activation energy 50.2 ± 0.5 kcal/mol  (loss of hydrogen bromide)
* BrC1OC12NN2, energy change 30.3 ± 0.4 kcal/mol; activation energy 60.4 ± 0.4 kcal/mol


Start: COC1CCN(C)O1
* C=NCCC(O)OC, energy change -25.8 ± 0.6 kcal/mol; activation energy 57.0 ± 0.6 kcal/mol
* CN1CC=CO1.CO, energy change 24.0 ± 0.6 kcal/mol; activation energy 68.0 ± 0.6 kcal/mol  (loss of methanol)
* CO[C-]1CC[NH+](C)O1, energy change 70.1 ± 0.6 kcal/mol; activation energy 73.2 ± 0.6 kcal/mol  (hydrogen shift)
* CON(C)CCC=O, energy change 4.5 ± 0.6 kcal/mol; activation energy 73.9 ± 0.6 kcal/mol